Calculated reactions, lowest barriers found (electronic energies, gas phase; relative to separate molecules; products apart, ions in contact; ±0.6 kcal/mol)

**CC(O)(F)/C=C/F**
1. CC(=O)/C=C/F.F; barrier 39.3 kcal/mol, reaction energy +7.0 kcal/mol  (loss of hydrogen fluoride)
2. C=C(O)/C=C/F.F; barrier 55.0 kcal/mol, reaction energy +17.1 kcal/mol  (loss of hydrogen fluoride)
3. CC(O)=C=CF.F; barrier 62.5 kcal/mol, reaction energy +33.5 kcal/mol  (loss of hydrogen fluoride)
4. C[C@]1(F)O[C@H]1CF; barrier 75.2 kcal/mol, reaction energy +14.3 kcal/mol
5. C#CC(C)(O)F.F; barrier 80.2 kcal/mol, reaction energy +28.2 kcal/mol  (loss of hydrogen fluoride)
6. C=CF.CC(=O)F; barrier 80.5 kcal/mol, reaction energy +5.0 kcal/mol
7. CC(F)=C=CF.O; barrier 81.2 kcal/mol, reaction energy +38.7 kcal/mol  (loss of water)
8. C.O=C(F)/C=C/F; barrier 86.2 kcal/mol, reaction energy +2.5 kcal/mol  (loss of methane)

* * *

**CC=C=CC(=O)CCN**
1. C/C=C1/C=C([O-])CC[NH2+]1; barrier 26.1 kcal/mol, reaction energy +13.2 kcal/mol  (ring closure (ring of 6))
2. C=C(O)C=C=CC.C=N; barrier 49.7 kcal/mol, reaction energy +33.7 kcal/mol
3. C/C=[C-]/C1[NH2+]CCC1=O; barrier 53.3 kcal/mol, reaction energy +47.9 kcal/mol  (ring closure (ring of 5))
4. CC=C=C=C(O)CCN; barrier 65.0 kcal/mol, reaction energy +21.2 kcal/mol  ([1,3] hydrogen shift)
5. C=C/C=C\C(=O)CCN; barrier 73.3 kcal/mol, reaction energy -8.8 kcal/mol  ([1,3] hydrogen shift)
6. CC=C=C/C(O)=C/CN; barrier 73.4 kcal/mol, reaction energy +7.9 kcal/mol  ([1,3] hydrogen shift)
7. CC=C=C=C=O.CCN; barrier 101.1 kcal/mol, reaction energy +37.5 kcal/mol

* * *

**C1SP2OC12.CC(C)=CC=O**
1. CC1(C)SC[C@H]2OP2[C@H]1C=O; barrier 31.0 kcal/mol, reaction energy -16.3 kcal/mol

* * *

**CC(N)CC(Cl)(Cl)C(C)C**
1. CC(N)/C=C(/Cl)C(C)C.Cl; barrier 48.9 kcal/mol, reaction energy +16.1 kcal/mol  (loss of hydrogen chloride)
2. CC(C)=C(Cl)CC(C)N.Cl; barrier 50.3 kcal/mol, reaction energy +14.4 kcal/mol  (loss of hydrogen chloride)
3. CC([NH3+])/C=C(\Cl)C(C)C.[Cl-]; barrier 58.9 kcal/mol, reaction energy +34.3 kcal/mol  (loss of chloride)
4. C=CCC(Cl)(Cl)C(C)C.N; barrier 76.7 kcal/mol, reaction energy +16.8 kcal/mol  (loss of ammonia)
5. CC(C)C(C)(Cl)Cl.CC=N; barrier 101.1 kcal/mol, reaction energy +16.4 kcal/mol

* * *

**N/N=C(\N)O.N=CC(Br)CO**
1. NC(=O)N(N)[C@H](N)[C@H](Br)CO; barrier 7.1 kcal/mol, reaction energy -34.7 kcal/mol  (addition)
2. N/C=C(/Br)CO.NNC(N)=O; barrier 8.0 kcal/mol, reaction energy -9.9 kcal/mol
3. N=C(O)N(N)NCC(Br)CO; barrier 54.4 kcal/mol, reaction energy +6.0 kcal/mol  (addition)

* * *

**CC1=N[C@H](O)[C@@]1(C)O**
1. C/C(O)=C(C)\N=C\O; barrier 23.6 kcal/mol, reaction energy -10.5 kcal/mol  (ring opening)
2. CC(=N)C(C)(O)C=O; barrier 54.5 kcal/mol, reaction energy -15.0 kcal/mol
3. C=C1N[C@H](O)[C@@]1(C)O; barrier 75.4 kcal/mol, reaction energy +1.8 kcal/mol  ([1,3] hydrogen shift)
4. C/C(=N/C=O)C(C)O; barrier 76.5 kcal/mol, reaction energy -15.6 kcal/mol